Calculated barriers (gas phase, no zero-point energy; ±0.5 kcal/mol)

# N/N=C1\C2=CC21

| product | barrier (kcal/mol) | kind |
|---|---|---|
| C#CC=C=NN | 21 |  |
| NN=C=C1C=C1 | 37 | ring opening |
| N=NC1=C2CC21 | 65 | [1,5] hydrogen shift |